Computed reactions, easiest found (gas phase, electronic energies; relative to separate molecules; products apart, ions in contact; closed-shell steps only; from a machine-learned potential)

Start: N=CC1(F)CC(=S)O1
→ C=C(F)C=N.O=C=S: Ea = 37.7 ± 2.1 kcal/mol; ΔE = -15.5 ± 0.6 kcal/mol  (retro-[2+2] cycloaddition)
→ C=C=S.N=CC(=O)F: Ea = 47.1 ± 0.6 kcal/mol; ΔE = 13.8 ± 0.6 kcal/mol  (retro-[2+2] cycloaddition)
→ N=CC1(F)C=C(S)O1: Ea = 73.6 ± 0.6 kcal/mol; ΔE = 22.3 ± 0.6 kcal/mol

Start: CC1(F)CCN=CN1
→ CC1=NC=NCC1.F: Ea = 47.4 ± 0.6 kcal/mol; ΔE = 19.0 ± 0.6 kcal/mol  (loss of hydrogen fluoride)
→ CC1=CCN=CN1.F: Ea = 49.0 ± 0.6 kcal/mol; ΔE = 18.4 ± 0.6 kcal/mol  (loss of hydrogen fluoride)
→ C=C1CCN=CN1.F: Ea = 49.4 ± 0.6 kcal/mol; ΔE = 18.8 ± 0.6 kcal/mol  (loss of hydrogen fluoride)
→ C=C(C)F.C=NC=N: Ea = 68.9 ± 0.6 kcal/mol; ΔE = 50.6 ± 0.6 kcal/mol  (retro-[4+2] cycloaddition)
→ C=C(F)CCNC=N: Ea = 79.2 ± 0.6 kcal/mol; ΔE = 22.8 ± 0.6 kcal/mol
→ C.FC1=NC=NCC1: Ea = 104.1 ± 0.6 kcal/mol; ΔE = 23.1 ± 0.6 kcal/mol  (loss of methane)
→ CC/N=C\N=C(\C)F: Ea = 108.9 ± 0.6 kcal/mol; ΔE = 20.7 ± 0.6 kcal/mol

Start: CCON(C)[SiH2]CC
→ CCO[SiH](CC)NC: Ea = 43.4 ± 0.6 kcal/mol; ΔE = -76.1 ± 0.6 kcal/mol
→ CCO[SiH2]N(C)CC: Ea = 46.2 ± 2.1 kcal/mol; ΔE = -62.0 ± 0.6 kcal/mol
→ C=N[SiH2]CC.CCO: Ea = 57.4 ± 0.6 kcal/mol; ΔE = -14.7 ± 0.6 kcal/mol  (loss of ethanol)
→ C=C.CC[SiH2]N(C)O: Ea = 65.5 ± 0.6 kcal/mol; ΔE = 20.6 ± 0.6 kcal/mol  (loss of ethylene)
→ CC/[SiH]=N/C.CCO: Ea = 68.5 ± 0.6 kcal/mol; ΔE = 1.5 ± 0.6 kcal/mol  (loss of ethanol)

Start: C=C=C(O)C(=C)C1(C)NO1
→ C=C1CC(C2(C)NO2)=C1O: Ea = 34.7 ± 0.7 kcal/mol; ΔE = -13.0 ± 0.7 kcal/mol  (ring closure (ring of 4))
→ C=C=C(O)C(=C)/C(C)=[NH+]/[O-]: Ea = 43.0 ± 2.1 kcal/mol; ΔE = -9.6 ± 0.7 kcal/mol  (ring opening)
→ C=C1C(=O)[C@]1(C)[C@]1(C)NO1: Ea = 57.3 ± 0.7 kcal/mol; ΔE = 6.7 ± 0.7 kcal/mol
→ C=C=C(O)C(=C)C(=C)NO: Ea = 69.0 ± 0.7 kcal/mol; ΔE = -2.5 ± 0.7 kcal/mol

Start: CC/C=C(/C(C)C)N(C)OC
→ C=O.CCC/C(=N\C)C(C)C: Ea = 36.7 ± 0.8 kcal/mol; ΔE = -25.3 ± 0.8 kcal/mol  (loss of formaldehyde)
→ CON(C)C1(C(C)C)CCC1: Ea = 81.7 ± 2.2 kcal/mol; ΔE = 3.4 ± 0.8 kcal/mol

Start: NCNC(N)=C=O
→ C=N.N=C(N)C=O: Ea = 37.4 ± 0.6 kcal/mol; ΔE = -6.1 ± 0.5 kcal/mol
→ C=NC(N)=C=O.N: Ea = 56.0 ± 0.5 kcal/mol; ΔE = 8.3 ± 0.5 kcal/mol  (loss of ammonia)
→ [NH-]C(=C=O)[NH2+]CN: Ea = 57.3 ± 0.5 kcal/mol; ΔE = 41.2 ± 0.5 kcal/mol  ([1,3] hydrogen shift)

Start: CCNC#CC=O
→ CCN=C=C=CO: Ea = 45.9 ± 0.5 kcal/mol; ΔE = 5.0 ± 0.5 kcal/mol  ([1,5] hydrogen shift)
→ C=C.N=C=CC=O: Ea = 47.0 ± 0.5 kcal/mol; ΔE = 5.4 ± 0.5 kcal/mol  (loss of ethylene)
→ O=CC1[C]NCC1: Ea = 52.1 ± 0.5 kcal/mol; ΔE = -4.3 ± 0.5 kcal/mol
→ CCN=C=C=C=O.[H][H]: Ea = 67.8 ± 0.5 kcal/mol; ΔE = 13.7 ± 0.5 kcal/mol  (loss of hydrogen)
→ CCN=C=CC=O: Ea = 73.7 ± 0.5 kcal/mol; ΔE = -18.0 ± 0.5 kcal/mol
→ CC1NC1=C=CO: Ea = 74.4 ± 0.5 kcal/mol; ΔE = 22.8 ± 0.5 kcal/mol

Start: C=C(NCCC)SC
→ C=CC.CSC(C)=N: Ea = 53.4 ± 0.6 kcal/mol; ΔE = 10.2 ± 0.6 kcal/mol  (loss of propene)
→ CCC/N=C(/C)SC: Ea = 57.8 ± 0.6 kcal/mol; ΔE = -7.4 ± 0.6 kcal/mol  ([1,3] hydrogen shift)
→ C=C([N-]CCC)[SH+]C: Ea = 60.3 ± 0.6 kcal/mol; ΔE = 54.1 ± 0.6 kcal/mol  ([1,3] hydrogen shift)
→ CCCNC(=S)CC: Ea = 71.2 ± 2.1 kcal/mol; ΔE = -19.7 ± 0.6 kcal/mol  ([1,3] shift of a group)
→ C=NC(=C)SC.CC: Ea = 104.7 ± 0.6 kcal/mol; ΔE = 22.6 ± 0.6 kcal/mol  (loss of ethane)

Start: COC1SC1=O.N=C(Br)OCO
→ COC(S)C(=O)OCOC(=N)Br: Ea = 24.9 ± 0.8 kcal/mol; ΔE = -24.5 ± 0.8 kcal/mol

Start: C/C(N)=C/C(C)(C)CBr
→ CC1=CC(C)(C)C[NH2+]1.[Br-]: Ea = 53.9 ± 0.7 kcal/mol; ΔE = -6.5 ± 0.7 kcal/mol  (loss of bromide)
→ CBr.CC(=N)C=C(C)C: Ea = 64.5 ± 0.7 kcal/mol; ΔE = 18.3 ± 0.6 kcal/mol  (loss of bromomethane)
→ C.CC(=N)/C=C(/C)CBr: Ea = 66.1 ± 0.6 kcal/mol; ΔE = 14.7 ± 0.6 kcal/mol  (loss of methane)
→ C=C([NH3+])[CH-]C(C)(C)CBr: Ea = 78.3 ± 0.6 kcal/mol; ΔE = 60.9 ± 0.6 kcal/mol  ([1,3] hydrogen shift)

Start: CO[C@H](C)[C@@]1(C)CO1
→ C=C(CO)C(C)OC: Ea = 60.3 ± 0.3 kcal/mol; ΔE = -5.8 ± 0.3 kcal/mol
→ CO[C@H](C)[C@H](C)C=O: Ea = 61.4 ± 2.0 kcal/mol; ΔE = -17.3 ± 0.3 kcal/mol
→ CO/C(C)=C(\C)CO: Ea = 64.5 ± 0.3 kcal/mol; ΔE = -7.4 ± 0.3 kcal/mol

Start: CCC(OC)C(=O)NC
→ CCC(OC)/C(O)=N\C: Ea = 49.8 ± 0.6 kcal/mol; ΔE = 17.0 ± 0.6 kcal/mol  ([1,3] hydrogen shift)
→ CC/C(OC)=C(\O)NC: Ea = 72.4 ± 0.6 kcal/mol; ΔE = 28.7 ± 0.6 kcal/mol  ([1,3] hydrogen shift)
→ C=C.CN/C(O)=C\OC: Ea = 73.0 ± 0.6 kcal/mol; ΔE = 57.7 ± 0.6 kcal/mol  (loss of ethylene)
→ CCCOC.CN=C=O: Ea = 91.3 ± 0.6 kcal/mol; ΔE = 21.5 ± 0.6 kcal/mol